Computed reactions and barriers (gas phase, no zero-point energy; ±0.8 kcal/mol)

C/C(=C\C(C)P)C(/N=C\[CH3:2])=[CH2:1]>>CC(=C\C(C)P)/C(=N/C=[CH2:2])[CH3:1]
broken C2-H3; formed C1-H3
activation energy 42.6 kcal/mol, ΔE = -1.2 kcal/mol